Lowest calculated barriers found (gas phase, no zero-point energy; reactants and products apart; closed-shell steps only; from a machine-learned potential)

reactant: C/N=C(\S)C(=O)Cl
product: C/N=C1\SC1(O)Cl
barrier: 37.5 ± 0.5 kcal/mol
reaction energy: 25.9 ± 0.5 kcal/mol

reactant: C/N=C(\S)C(=O)Cl
product: CN1C(=S)C1(O)Cl
barrier: 45.6 ± 0.5 kcal/mol
reaction energy: 32.4 ± 0.5 kcal/mol

reactant: C/N=C(\S)C(=O)Cl
product: C=NC(=S)C(=O)Cl.[H][H]
barrier: 57.3 ± 0.5 kcal/mol
reaction energy: 39.4 ± 0.5 kcal/mol

reactant: C/N=C(\S)C(=O)Cl
product: C=NC(S)=C=O.Cl
barrier: 64.1 ± 0.5 kcal/mol
reaction energy: 30.7 ± 0.5 kcal/mol

reactant: C/N=C(\S)C(=O)Cl
product: CNC(=S)C(=O)Cl
barrier: 66.2 ± 0.5 kcal/mol
reaction energy: -10.8 ± 0.5 kcal/mol


reactant: CO[C@@]1(C(O)O)OOC[C@@H]1C
product: CO[C@@]1(C=O)OOC[C@@H]1C.O
barrier: 47.3 ± 0.5 kcal/mol
reaction energy: 13.2 ± 0.4 kcal/mol

reactant: CO[C@@]1(C(O)O)OOC[C@@H]1C
product: CC1COOC1=C(O)O.CO
barrier: 75.9 ± 0.5 kcal/mol
reaction energy: 22.8 ± 0.5 kcal/mol

reactant: CO[C@@]1(C(O)O)OOC[C@@H]1C
product: CO/C(=C(\C)COO)C(O)O
barrier: 77.1 ± 0.4 kcal/mol
reaction energy: 19.1 ± 0.4 kcal/mol


reactant: C=C(C)[C@@H](C)[Si@H](OC)[SiH2]P
product: C=C(C)C(C)[SiH2][SiH2]P.C=O
barrier: 81.7 ± 0.7 kcal/mol
reaction energy: 46.8 ± 0.7 kcal/mol

reactant: C=C(C)[C@@H](C)[Si@H](OC)[SiH2]P
product: C[C@H]1[Si@@H]([SiH2]P)OCC1(C)C
barrier: 93.8 ± 0.7 kcal/mol
reaction energy: -17.0 ± 0.7 kcal/mol


reactant: C=C(N)CC(CC)CC
product: CCC(CC)CC(C)=N
barrier: 61.3 ± 0.6 kcal/mol
reaction energy: -5.1 ± 0.6 kcal/mol

reactant: C=C(N)CC(CC)CC
product: [CH-]=C([NH3+])CC(CC)CC
barrier: 74.8 ± 0.6 kcal/mol
reaction energy: 69.5 ± 0.6 kcal/mol

reactant: C=C(N)CC(CC)CC
product: CCC1CCC[C-]([NH3+])C1
barrier: 91.9 ± 0.6 kcal/mol
reaction energy: 46.4 ± 0.6 kcal/mol

reactant: C=C(N)CC(CC)CC
product: C=C=N.CCC(C)CC
barrier: 104.5 ± 0.6 kcal/mol
reaction energy: 27.6 ± 0.6 kcal/mol

reactant: C=C(N)CC(CC)CC
product: C=C(N)/C=C/CC.CC
barrier: 110.4 ± 0.6 kcal/mol
reaction energy: 17.1 ± 0.6 kcal/mol


reactant: C[S+](C1CO1)[B-](F)(F)F
product: C[S+](CC=O)[B-](F)(F)F
barrier: 54.3 ± 0.6 kcal/mol
reaction energy: -23.3 ± 0.6 kcal/mol

reactant: C[S+](C1CO1)[B-](F)(F)F
product: CSB(F)F.FC1CO1
barrier: 65.6 ± 0.8 kcal/mol
reaction energy: 42.7 ± 0.6 kcal/mol

reactant: C[S+](C1CO1)[B-](F)(F)F
product: CF.FB(F)SC1CO1
barrier: 76.3 ± 0.7 kcal/mol
reaction energy: 39.2 ± 0.6 kcal/mol


reactant: C=C/C(S)=C(/C)CC
product: C/C=C(C)/C(S)=C\C
barrier: 40.7 ± 0.6 kcal/mol
reaction energy: -0.3 ± 0.6 kcal/mol

reactant: C=C/C(S)=C(/C)CC
product: CCC1(C)CC=C1S
barrier: 42.7 ± 0.6 kcal/mol
reaction energy: 6.6 ± 0.6 kcal/mol

reactant: C=C/C(S)=C(/C)CC
product: C=C(C)/C(S)=C\CC
barrier: 74.3 ± 0.6 kcal/mol
reaction energy: 1.0 ± 0.6 kcal/mol

reactant: C=C/C(S)=C(/C)CC
product: CC1=C(S)C(C)CC1
barrier: 91.4 ± 0.6 kcal/mol
reaction energy: -18.9 ± 0.6 kcal/mol


reactant: [BH3-][N+]#CCc1ccc(Cl)cc1
product: Clc1ccc(CC2=[NH+][BH2-]2)cc1
barrier: 46.6 ± 0.8 kcal/mol
reaction energy: 8.1 ± 0.8 kcal/mol


reactant: N/C=C(\F)NO.[C]1COC=N1
product: ON/C(F)=C/NC1COC=N1
barrier: 3.6 ± 0.8 kcal/mol
reaction energy: -72.1 ± 0.8 kcal/mol

reactant: N/C=C(\F)NO.[C]1COC=N1
product: N[C@@H]([C@H](F)NO)N1[C]CO[C]1
barrier: 40.6 ± 0.8 kcal/mol
reaction energy: -13.8 ± 0.8 kcal/mol


reactant: C=C1C[C@@](F)(Br)C[C@H]1C
product: Br.C=C1C=C(F)CC1C
barrier: 49.0 ± 0.6 kcal/mol
reaction energy: 17.1 ± 0.7 kcal/mol

reactant: C=C1C[C@@](F)(Br)C[C@H]1C
product: Br.C=C1CC(F)=CC1C
barrier: 49.9 ± 0.6 kcal/mol
reaction energy: 21.7 ± 0.7 kcal/mol

reactant: C=C1C[C@@](F)(Br)C[C@H]1C
product: C=C1C=C(Br)CC1C.F
barrier: 60.2 ± 0.6 kcal/mol
reaction energy: 10.1 ± 0.7 kcal/mol

reactant: C=C1C[C@@](F)(Br)C[C@H]1C
product: C=C1CC(Br)=CC1C.F
barrier: 66.4 ± 0.6 kcal/mol
reaction energy: 14.6 ± 0.6 kcal/mol

reactant: C=C1C[C@@](F)(Br)C[C@H]1C
product: C=C1C[C@@H](F)[C@@H](Br)[C@H]1C
barrier: 70.2 ± 0.7 kcal/mol
reaction energy: 2.5 ± 0.6 kcal/mol


reactant: CC=C=S.CCSCC=N
product: C=CC(=S)C(N)CSCC
barrier: 36.0 ± 0.7 kcal/mol
reaction energy: -22.6 ± 0.7 kcal/mol

reactant: CC=C=S.CCSCC=N
product: CC#CSNCCSCC
barrier: 39.9 ± 0.7 kcal/mol
reaction energy: 1.6 ± 0.7 kcal/mol

reactant: CC=C=S.CCSCC=N
product: CCS/C=C/NC(=S)CC
barrier: 45.9 ± 0.7 kcal/mol
reaction energy: -37.3 ± 0.7 kcal/mol

reactant: CC=C=S.CCSCC=N
product: C/C=C(\S)CCSCC=N
barrier: 53.2 ± 0.7 kcal/mol
reaction energy: -26.2 ± 0.7 kcal/mol


reactant: O=C=C/C=C/O
product: O=C1C=CC1O
barrier: 28.9 ± 0.2 kcal/mol
reaction energy: 4.8 ± 0.2 kcal/mol

reactant: O=C=C/C=C/O
product: O=C=CCC=O
barrier: 61.2 ± 0.2 kcal/mol
reaction energy: -7.0 ± 0.2 kcal/mol

reactant: O=C=C/C=C/O
product: OC#C/C=C/O
barrier: 86.1 ± 0.4 kcal/mol
reaction energy: 28.6 ± 0.3 kcal/mol


reactant: CC/C(=N/C(C)N)OC
product: C.CCC(=O)/N=C(\C)N
barrier: 65.5 ± 0.6 kcal/mol
reaction energy: -17.9 ± 0.6 kcal/mol

reactant: CC/C(=N/C(C)N)OC
product: C.CCC(=O)/N=C(/C)N
barrier: 67.0 ± 0.6 kcal/mol
reaction energy: -22.0 ± 0.6 kcal/mol